Computed reactions, easiest found (electronic energies, gas phase; reactants and products apart; closed-shell steps only)

reaction, barrier, reaction energy (eV)
CC[C@H]1CC([SiH2]Br)=C(C)[C@@H]1C >> C.CCC1C=C(C)C([SiH2]Br)=C1  3.47 ± 0.03  0.76 ± 0.03
CC[C@H]1CC([SiH2]Br)=C(C)[C@@H]1C >> C[C@@H]1[C@H]2CC[C@]1(C)[C@@H]([SiH2]Br)C2  3.98 ± 0.03  -0.21 ± 0.03
C1=N/C(=C2\NCCO2)CC1 >> C1=[NH+][C-](C2=NCCO2)CC1  1.51 ± 0.03  0.80 ± 0.03
CC[C@H]1[C@H](C#N)C[C@@]1(O)Br >> Br.CC[C@@H]1C(=O)C[C@H]1C#N  1.38 ± 0.03  0.46 ± 0.03
CC[C@H]1[C@H](C#N)C[C@@]1(O)Br >> CC[C@H]1[C@H]2C[C@]1(Br)OC2=N  3.16 ± 0.03  0.61 ± 0.03
CC[C@H]1[C@H](C#N)C[C@@]1(O)Br >> CC[C@H](C(=O)Br)[C@@H](C)C#N  3.34 ± 0.03  -0.75 ± 0.03
CC[C@H]1[C@H](C#N)C[C@@]1(O)Br >> CCCC(C#N)CC(=O)Br  3.34 ± 0.03  -0.65 ± 0.03
CC[C@H]1[C@H](C#N)C[C@@]1(O)Br >> CCC1=C(Br)CC1C#N.O  3.52 ± 0.03  0.83 ± 0.03
Nc1ccc(-c2cccc([O-])c2)cc1 >> Nc1ccc(-c2[c-]c(O)ccc2)cc1  2.38 ± 0.04  1.53 ± 0.04
Nc1ccc(-c2cccc([O-])c2)cc1 >> Nc1ccc(-c2cc[c-]c(O)c2)cc1  2.45 ± 0.04  1.64 ± 0.04
COC(=O)C/C=[NH+]/[BH-](C)C >> CBNC(C)CC(=O)OC  1.76 ± 0.03  -1.28 ± 0.03
COC(=O)C/C=[NH+]/[BH-](C)C >> C=O.C[BH-](C)/[NH+]=C/C[C]O  4.79 ± 0.03  3.72 ± 0.03
CC(=O)C(C)(Br)N(C)O >> C/N=C(/C)Br.CC(=O)O  2.31 ± 0.03  -1.62 ± 0.03
CC(=O)C(C)(Br)N(C)O >> C=NC(C)(Br)C(C)=O.O  2.89 ± 0.03  -0.93 ± 0.03
CC(=O)C(C)(Br)N(C)O >> C=C(O)C(C)(Br)N(C)O  3.08 ± 0.03  0.47 ± 0.03
CC(=O)C(C)(Br)N(C)O >> C.CN1OC(=O)C1(C)Br  3.65 ± 0.03  0.53 ± 0.03
CC(=S)C(O)=C=C1COC1=O >> C=O.CC(=S)C(O)=C=C=C=O  2.46 ± 0.03  1.96 ± 0.03
CC(=S)C(O)=C=C1COC1=O >> C=C(S)C(O)=C=C1COC1=O  2.85 ± 0.03  0.39 ± 0.03
CC(=S)C(O)=C=C1COC1=O >> COC(=O)C#CC(=O)C(C)=S  3.23 ± 0.03  0.14 ± 0.03
C=C1CC(=N)[BH2-][NH+]1C >> BN(C)C(=C)CC=N  2.39 ± 0.02  -0.36 ± 0.02
C=C1CC(=N)[BH2-][NH+]1C >> BC(=N)C/C(C)=N\C  3.36 ± 0.03  1.02 ± 0.02
C=C1CC(=N)[BH2-][NH+]1C >> C.C=C1CC(=N)BN1  3.39 ± 0.03  -0.96 ± 0.02
N=C1C=CCCC1N >> NC1=CC=CCC1N  3.23 ± 0.02  0.10 ± 0.02
N=C1C=CCCC1N >> N=C/C=C\CCC=N  4.52 ± 0.02  1.02 ± 0.02
N=C1C=CCCC1N >> CC/C=C\C(=N)C=N  4.53 ± 0.03  0.90 ± 0.02
N#C[C@]1(N)C[C@]2(N)C[C@@H]21 >> C=C(N)C/C=C(/N)C#N  1.78 ± 0.03  -0.75 ± 0.03
N#C[C@]1(N)C[C@]2(N)C[C@@H]21 >> N#CC1(N)CCC(=N)C1  2.76 ± 0.09  -1.44 ± 0.03
N#C[C@]1(N)C[C@]2(N)C[C@@H]21 >> N=C=C(N)CC1(N)C=C1  3.56 ± 0.03  2.16 ± 0.03
N#C[C@]1(N)C[C@]2(N)C[C@@H]21 >> C[C@]1(N)C[C@@H]1C(=N)C#N  4.08 ± 0.03  -0.32 ± 0.03
C=C(F)CCF.CNCC(C)=S >> CNCC(C)SC/C(F)=C/CF  1.25 ± 0.04  -0.61 ± 0.04
C=C(F)CCF.CNCC(C)=S >> C=C(CNC)SC(C)(F)CCF  1.42 ± 0.04  -0.74 ± 0.04
C=C(F)CCF.CNCC(C)=S >> C=C(C)SC(F)(CCF)CNC  2.28 ± 0.04  -0.73 ± 0.04
C1=CSCC2(C1)CC2 >> C=C1CCC(C=S)C1  2.85 ± 0.02  -0.07 ± 0.02
C1=CSCC2(C1)CC2 >> C=CCC1(C=S)CC1  3.94 ± 0.09  0.82 ± 0.03
C1=CSCC2(C1)CC2 >> CC1(/C=C\C=S)CC1  3.95 ± 0.09  0.73 ± 0.03